Calculated reactions and barriers (electronic energies, gas phase; products apart; ±0.03 eV)

CC[C@H](C)[C@:1](COCN)([NH2:2])[OH:3]>>CCC(C)[C:1](COCN)=[O:3].[NH3:2]
broken C1–N2, O3–H4; formed N2–H4
Ea = 1.82 eV, ΔE = +0.43 eV

CC[C@H](C)[C@:1](COCN)([NH2:2])[OH:3]>>CCC(C)[C:1](COCN)=[NH:2].[OH2:3]
broken C1–O3, N2–H4; formed O3–H4
Ea = 2.51 eV, ΔE = +0.59 eV